Isomers, calculated energies in eV (gas phase, no zero-point energy; best shapes found; ±0.02 eV)

COC1CC(C)=CC1=O  0.00
C/C=C1/COC(C)C1=O  0.07
CC#CC(=O)C(C)OC  1.49
C=C=C=C(O)C(C)OC  2.21

C=C=C=NC(N)=O  0.00
NCC#CN=C=O  0.08
O=C1N=C=CCN1  0.32
NC=C=C=NC=O  0.36

C[C@H]1O[C@H](N)C[SiH2]1  0.00
CC(=N)OC(C)[SiH3]  0.30
C[C@H]1O[C@@]1(N)C[SiH3]  0.77
C=C(N)OC(C)[SiH3]  0.86
CC(=[NH2+])OC(C)[SiH2-]  2.19

C=C/C=C(\N)CC  0.00
C/C=C\C(=N)CC  0.02
C/C=C/C1(N)CC1  0.61
C=C[CH-]/C([NH3+])=C/C  2.51

CC(=C=S)OC(N)C=O  0.00
CC(=C=S)O[C@H]1N[C@H]1O  0.88
CC(=C=S)O[CH-]/[NH+]=C/O  2.20

NC1CC2=CCCP2C1  0.00
NC1C=C2CCCP2C1  0.00
C=CP1CC(N)CC1=C  0.56
C=CP(CC=N)C(=C)C  1.07
C=CP(C)C(=C)CC=N  1.16
C=CP1C[C@]2(N)C[C@]12C  1.36